Isomers, calculated energies in kcal/mol (electronic energies, gas phase; best shapes found; from a machine-learned potential)

C=C=CCc1ccc(C(F)(F)F)cc1 < CC1=CC1c1ccc(C(F)(F)F)cc1 < C=C=C[C@H]1[C@H]2C=CC(C(F)(F)F)=C[C@@H]12
0.0, 13.1 ± 1.0, 35.7 ± 1.0

---

C=CC=C < C=C=CC < C=C1CC1
0.0, 12.8 ± 0.2, 19.9 ± 0.2